Calculated reactions, lowest barriers found (gas phase, electronic energies; products apart; machine-learned potential)

CN[C@@H]1OC[C@H](S)[C@H]1C
* C/N=C/[C@H](C)[C@@H](S)CO, activation energy 2.25 ± 0.03 eV, ΔE 0.34 ± 0.03 eV
* CN/C=C(\C)C(S)CO, activation energy 2.93 ± 0.03 eV, ΔE 0.51 ± 0.03 eV
* CN[C@@H]1OC=C[C@H]1C.S, activation energy 3.45 ± 0.09 eV, ΔE 0.78 ± 0.03 eV
* CN[C@H]1[C@H](C)[C@@]1(S)CO, activation energy 3.47 ± 0.03 eV, ΔE 0.81 ± 0.03 eV